Computed barriers and reaction energies (gas phase, no zero-point energy; relative to separate molecules; ±0.5 kcal/mol)

reactant: C[NH2:2].N=[C:1]=NC[SiH3]
product: C[NH2+:2]/[C:1]([NH-])=N/C[SiH3]
bonds: formed C1–N2
barrier: 15.2 kcal/mol
reaction energy: +3.3 kcal/mol